Calculated reactions and barriers (gas phase, electronic energies; products apart; closed-shell steps only; machine-learned potential, ±0.8 kcal/mol)

C=CCOC(=[O:1])[O:2][CH2:3][CH:4](C)F → C=CCOC([OH:1])=[O:2].C[C:4](F)=[CH2:3] (fragmentation): broken O2–C3, C4–H5; formed O1–H5; reaction energy 12.7 kcal/mol; activation energy 57.2 kcal/mol

C=[CH:1][CH2:2][O:3]C(OCC(C)F)=[O:4] → C=[C:1]=[CH2:2].CC(F)COC(=[O:3])[OH:4] (fragmentation): broken C1–H5, C2–O3; formed O4–H5; reaction energy 24.5 kcal/mol; activation energy 63.7 kcal/mol

C=CCO[C:1](=O)[O:2]CC(F)[CH3:3] → C=CCO[C:1](=O)[CH2:3]C(F)C[OH:2] (rearrangement): broken C1–O2, C3–H4; formed C1–C3, O2–H4; reaction energy 4.9 kcal/mol; activation energy 101.7 kcal/mol

C=[CH:1]CO[C:2](OCC(C)F)=[O:3] → C=[C:1]1CO[C@@H:2](OC[C@@H](C)F)[O:3]1 (rearrangement): broken C1–H4; formed C1–O3, C2–H4; reaction energy 17.7 kcal/mol; activation energy 104.0 kcal/mol